Calculated reactions, lowest barriers found (gas phase, no zero-point energy; reactants and products apart; closed-shell steps only; ±0.6 kcal/mol)

From CSC(C)S.O=CC(O)O

| product | reaction energy (kcal/mol) | barrier (kcal/mol) |
|---|---|---|
| CSC(C)SC=O.OCO | -4.8 | 59.7 |
| CS[C@H](S)C[C@@H](O)C(O)O | -18.7 | 75.8 |

From C#C[C@H](C)[C@H](BC)OC=C

| product | reaction energy (kcal/mol) | barrier (kcal/mol) |
|---|---|---|
| C#C/C(C)=C\BC.CC=O | -0.8 | 51.0 |
| C=CO[C@H]1B(C)C=C[C@@H]1C | -43.4 | 54.7 |

From C=CN(C)CC(=O)O

| product | reaction energy (kcal/mol) | barrier (kcal/mol) |
|---|---|---|
| CC1OC(=O)CN1C | -9.4 | 35.7 |
| C/C=[N+](C)\C=C(/[O-])O | 12.5 | 40.8 |
| C=C(O)OC/C=N\C | 29.2 | 62.9 |
| C=C(O)O.C=CN=C | 40.8 | 72.0 |
| C=CN(C)C.O=C=O | -5.6 | 77.6 |
| CN1CCOC(=O)C1 | -1.6 | 77.7 |

From NC1CC(=S)O1.OCOOCl

| product | reaction energy (kcal/mol) | barrier (kcal/mol) |
|---|---|---|
| N[C@H]1C[C@](S)(OCOOCl)O1 | -2.1 | 41.5 |

From C=C1CC(=C(\C)N)/C(=C/S)O1

| product | reaction energy (kcal/mol) | barrier (kcal/mol) |
|---|---|---|
| C=C1CC(C(C)=N)=C(CS)O1 | -3.1 | 27.4 |
| CC1(N)CC(=O)CC1=C=CS | 3.8 | 57.4 |

From C=C=C/C=C\N=O

| product | reaction energy (kcal/mol) | barrier (kcal/mol) |
|---|---|---|
| C=C1C=CC=[N+]1[O-] | -34.0 | 10.3 |
| C=C1[C@@H]2C=NO[C@H]12 | -11.0 | 43.6 |
| C=C=CC=C=NO | 4.0 | 64.0 |

From COC1([SiH3])N=C(C)[SiH2]O1

| product | reaction energy (kcal/mol) | barrier (kcal/mol) |
|---|---|---|
| C=O.CC1N=C([SiH3])O[SiH2]1 | 12.4 | 46.5 |
| CO.Cc1nc([SiH3])o[siH]1 | 32.0 | 66.4 |
| C=C1NC([SiH3])(OC)O[SiH2]1 | 6.8 | 71.5 |
| C=C1N=C([SiH3])O[SiH2]1.CO | 14.9 | 79.8 |

From O=C1OC([O-])=C[C@]1(O)[C@H]1CO1

| product | reaction energy (kcal/mol) | barrier (kcal/mol) |
|---|---|---|
| O=C([O-])/C=C(/O)C(=O)C1CO1 | 11.8 | 44.7 |
| O=C1OC([O-])=C[C@@]12O[C@@H]2CO | -4.5 | 50.3 |